Lowest calculated barriers found (gas phase, electronic energies; relative to separate molecules; products apart, ions in contact)

From CS.O=C=C[N+](=O)[O-]

| product | barrier (kcal/mol) | reaction energy (kcal/mol) | kind |
|---|---|---|---|
| C[SH+]C(=O)C=[N+]([O-])[O-] | 4.3 ± 0.6 | 0.5 ± 0.6 | addition |
| CO[N+](=O)C=C=O.[SH-] | 66.6 ± 2.1 | 56.3 ± 2.1 | substitution at carbon |
| CON(C=C=O)OS | 80.8 ± 2.1 | 21.8 ± 0.6 |  |


From CS.O=C=CBr

| product | barrier (kcal/mol) | reaction energy (kcal/mol) | kind |
|---|---|---|---|
| CSC(=O)CBr | 24.6 ± 0.4 | -40.3 ± 0.4 | addition |
| CS/C(O)=C\Br | 24.8 ± 0.4 | -19.3 ± 0.4 | addition |
| [CH2-][SH+]O/C=C\Br | 45.0 ± 0.4 | 33.5 ± 0.4 | addition |
| Br.CSC=C=O | 55.2 ± 2.1 | -11.2 ± 0.5 |  |
| O/C(=C/Br)CS | 74.1 ± 0.4 | -23.7 ± 0.4 | addition |


From CS.NCC=C=O

| product | barrier (kcal/mol) | reaction energy (kcal/mol) | kind |
|---|---|---|---|
| CS/C(O)=C/CN | 30.7 ± 0.5 | -21.0 ± 0.5 | addition |
| CSC(=O)CCN | 30.9 ± 0.5 | -37.3 ± 0.5 | addition |
| CSC([C]O)CN | 45.2 ± 0.5 | 26.1 ± 0.5 | addition |


From CC(=O)NC=C=O.CS

| product | barrier (kcal/mol) | reaction energy (kcal/mol) | kind |
|---|---|---|---|
| CSC(=O)CNC(C)=O | 25.0 ± 0.6 | -40.7 ± 0.6 | addition |
| CSC(C)=O.NC=C=O | 38.3 ± 0.7 | 6.1 ± 0.6 |  |


From C#CCC=C=O.CS

| product | barrier (kcal/mol) | reaction energy (kcal/mol) | kind |
|---|---|---|---|
| C#CC/C=C(\O)SC | 29.4 ± 0.6 | -18.1 ± 0.6 | addition |
| C#CCCC(=O)SC | 42.1 ± 0.6 | -38.0 ± 0.6 | addition |
| C#CCC(C=O)SC | 42.9 ± 2.1 | -24.8 ± 0.6 | addition |
| CSC[C@]12C[C@H]1C2=O | 54.7 ± 2.1 | -17.9 ± 0.6 |  |


From CS.O=C=CC(=O)O

| product | barrier (kcal/mol) | reaction energy (kcal/mol) | kind |
|---|---|---|---|
| CSC(=O)C=C(O)O | 5.8 ± 0.6 | -22.7 ± 0.6 | addition |
| CSC(=O)CC(=O)O | 33.9 ± 0.6 | -29.5 ± 0.6 | addition |
| O=C(C=C(O)O)CS | 43.6 ± 0.6 | -15.4 ± 0.6 | addition |


From COC=C=O.CS

| product | barrier (kcal/mol) | reaction energy (kcal/mol) | kind |
|---|---|---|---|
| COCC(=O)SC | 19.6 ± 0.5 | -46.0 ± 0.5 | addition |
| CO/C=C(\O)SC | 21.7 ± 0.5 | -27.1 ± 0.5 | addition |
| COC(C=O)CS | 41.7 ± 0.6 | -34.7 ± 0.5 | addition |
| COC(C)C(=O)S | 49.9 ± 2.1 | -48.8 ± 0.5 |  |


From CS.CS(=O)C=C=O

| product | barrier (kcal/mol) | reaction energy (kcal/mol) | kind |
|---|---|---|---|
| CS/C(O)=C\S(C)=O | 25.2 ± 0.6 | -15.3 ± 0.6 | addition |
| C=C=O.CSS(C)=O | 42.5 ± 0.6 | -8.6 ± 0.6 |  |
| C[S+](O)/C=C(/[O-])CS | 48.4 ± 0.6 | -10.8 ± 0.6 | addition |
| CSC=C=O.CSO | 51.6 ± 0.6 | -5.0 ± 0.6 |  |